Loss of hydrogen, calculated (gas phase, electronic energies; products apart, ions in contact; closed-shell steps only; ±0.5 kcal/mol)

(barrier, reaction energy; kcal/mol)
CC(C)C(O)P → CC(C)C1OP1.[H][H]: 84.3, +27.0
COC[SH+]C(C)=O → CO/C=[S+]/C(C)=O.[H][H]: 58.7, +10.9
C[C@H](F)[C@@H](C)O → CC(=O)C(C)F.[H][H]: 92.2, +23.8
C/C(O)=C(\S)CCF → C=C(O)C(=S)CCF.[H][H]: 58.5, +28.9
C/N=N\C(Br)CSC → C=N/N=C(\Br)CSC.[H][H]: 65.5, +19.2
C[C@@H](CO)[C@@]1([SiH3])CCPS1 → CC(CO)/C([SiH3])=C/CP=S.[H][H]: 72.0, +41.0
CCSC(Br)C#N → C/C=[S+]/[C-](Br)C#N.[H][H]: 81.1, +62.0
CCC(N)(CO)C[SiH3] → CCC1(N)CO[SiH2]C1.[H][H]: 40.3, -11.7
C/C(O)=C(\S)CCF → CC(=O)/C(S)=C/CF.[H][H]: 64.2, +22.9
OC1=C(F)CCC1 → OC1=CCC=C1F.[H][H]: 68.8, +32.2
C[SiH2]C(C)(F)F → C[SiH]1CC1(F)F.[H][H]: 97.0, +51.3
CC([SiH3])CCO → C[C@@H]1C[C@H](O)[SiH2]1.[H][H]: 85.2, +32.5